Calculated relative energies of isomers, kcal/mol (electronic energies, gas phase; best shapes found; machine-learned potential, ±0.7 kcal/mol)

C[C@@]1(N)CC[C@@H](N)C1=O < CCC(N)C(=O)C(C)=N < C=C(N)CCC(N)C=O < C=CC(N)/C(O)=C(/C)N
0.0, 10.5, 18.1, 26.8